[R]CC(=O)O with ozone (addition): calculated barriers for 10 substituents R (gas phase, no zero-point energy; relative to separate molecules; lowest routes found)

R = carboxymethyl: O=C(O)CCC(=O)O.O=[O+][O-] → O=C(O)CC(OOO)C(=O)O

| R | barrier (kcal/mol) | reaction energy (kcal/mol) |
|---|---|---|
| fluoro | 28 ± 2 | -47 ± 1 |
| difluoromethyl | 35 ± 2 | -37 ± 1 |
| allyl | 26 ± 2 | -44 ± 1 |
| methoxymethyl | 29 ± 2 | -42 ± 1 |
| propargyl | 28 ± 2 | -41 ± 1 |
| acetoxy | 26 ± 2 | -43 ± 1 |
| carboxymethyl | 26 ± 2 | -41 ± 1 |
| 4-pyridyl | 23 ± 2 | -41 ± 1 |
| acetyl | 27 ± 2 | -40 ± 1 |
| 2-oxopropyl | 31 ± 2 | -40 ± 1 |